Lowest calculated barriers found (electronic energies, gas phase; products apart; closed-shell steps only; from a machine-learned potential, ±0.6 kcal/mol)

Start: COCC(C)OS(=O)(=O)O
→ COCC(C)[OH+]S(=O)(=O)[O-]: activation energy 40.5 kcal/mol; ΔE = 13.8 kcal/mol
→ C=CCOC.O=S(=O)(O)O: activation energy 47.0 kcal/mol; ΔE = 24.0 kcal/mol
→ C/C=C/OC.O=S(=O)(O)O: activation energy 56.4 kcal/mol; ΔE = 17.9 kcal/mol
→ CC1COS(=O)(=O)O1.CO: activation energy 62.4 kcal/mol; ΔE = 14.9 kcal/mol
→ COCC1CS(=O)(O)(O)O1: activation energy 86.4 kcal/mol; ΔE = 53.3 kcal/mol

---

Start: FCc1cnco1
→ [C-]#[N+]/C=C(\O)CF: activation energy 66.8 kcal/mol; ΔE = 27.6 kcal/mol
→ C=C1C=NC(F)O1: activation energy 79.8 kcal/mol; ΔE = 5.9 kcal/mol
→ O=C/N=C\C=C/F: activation energy 82.5 kcal/mol; ΔE = 17.4 kcal/mol
→ O=CN=C=CCF: activation energy 85.1 kcal/mol; ΔE = 27.4 kcal/mol
→ F/C=C1\C=NCO1: activation energy 88.9 kcal/mol; ΔE = 19.6 kcal/mol